Calculated start, saddle point and product (electronic energies, gas phase; from a machine-learned potential, ±0.03 eV)

N=CC1(S)CCC=CNC1=O → N[C@H]1S[C@]12CCC=CN=C2O

21
reactant, positions in Å
N 0.48 1.95 1.11
C 1.10 0.85 0.99
C 0.36 -0.46 0.96
S 0.98 -1.46 2.35
C 0.70 -1.26 -0.31
C 0.80 -0.43 -1.58
C -0.44 0.31 -1.96
C -1.55 0.52 -1.25
N -1.89 0.13 0.05
C -1.14 -0.21 1.15
O -1.68 -0.32 2.23
H 1.13 2.73 1.13
H 2.18 0.76 0.93
H 0.16 -0.93 3.26
H -0.04 -2.05 -0.43
H 1.66 -1.76 -0.16
H 1.07 -1.09 -2.40
H 1.63 0.28 -1.49
H -0.45 0.75 -2.95
H -2.35 1.08 -1.71
H -2.83 0.34 0.33

21
transition state, 1.77 eV above the reactant
N 0.14 1.87 0.90
C 0.91 0.85 0.98
C 0.33 -0.54 0.94
S 1.03 -1.34 2.43
C 0.76 -1.32 -0.31
C 0.75 -0.51 -1.59
C -0.53 0.20 -1.94
C -1.55 0.59 -1.15
N -1.84 0.47 0.22
C -1.22 -0.40 1.07
O -1.78 -0.89 2.03
H 0.54 2.80 0.97
H 1.98 0.97 1.11
H -0.17 -1.35 3.04
H 0.11 -2.18 -0.38
H 1.77 -1.70 -0.14
H 1.02 -1.18 -2.41
H 1.56 0.23 -1.56
H -0.63 0.47 -2.98
H -2.33 1.14 -1.65
H -0.97 1.53 0.66

21
product, 0.45 eV relative to the reactant
N 0.42 1.92 1.41
C 1.04 0.70 1.12
C 0.25 -0.49 0.76
S 1.14 -0.74 2.35
C 0.70 -1.36 -0.40
C 0.74 -0.60 -1.72
C -0.50 0.16 -2.07
C -1.61 0.40 -1.36
N -2.02 0.01 -0.08
C -1.25 -0.35 0.86
O -1.81 -0.63 2.05
H 0.98 2.52 1.99
H 2.00 0.81 0.63
H -1.08 -0.82 2.66
H 0.02 -2.21 -0.47
H 1.69 -1.76 -0.18
H 0.96 -1.31 -2.52
H 1.58 0.10 -1.71
H -0.50 0.60 -3.06
H -2.38 0.98 -1.85
H -0.51 1.82 1.81

Bond lengths, start to saddle to product (Å; atoms in order): S4–H14 1.34, 1.35, 2.25; N9–H21 1.01, 1.44, 3.02; N1–H21 3.76, 1.19, 1.01; C2–S4 2.69, 2.63, 1.90; O11–H14 2.20, 1.95, 0.97


O=C/C=C\C=O → C1=C[C@@H]2O[C@@H]2O1

10
reactant, positions in Å
C -0.11 0.58 0.80
C 0.76 -0.41 0.53
C 0.82 -1.22 -0.70
O -0.08 -1.33 -1.51
C -1.17 1.07 -0.11
O -1.93 1.95 0.26
H -0.06 1.11 1.74
H 1.52 -0.64 1.27
H 1.77 -1.76 -0.86
H -1.25 0.63 -1.11

10
transition state, 1.42 eV above the reactant
C 0.17 0.78 0.59
C 0.82 -0.43 0.74
C 0.49 -1.19 -0.38
O -0.34 -0.67 -1.21
C -0.78 0.76 -0.52
O -1.78 0.64 0.29
H 0.23 1.64 1.24
H 1.42 -0.77 1.57
H 0.85 -2.19 -0.60
H -0.81 1.40 -1.40

10
product, 0.65 eV relative to the reactant
C -0.01 0.79 0.63
C 0.73 -0.48 0.77
C 0.48 -1.19 -0.33
O -0.29 -0.54 -1.26
C -0.66 0.67 -0.68
O -1.45 0.58 0.47
H 0.27 1.71 1.12
H 1.35 -0.79 1.60
H 0.77 -2.19 -0.61
H -0.91 1.43 -1.40

Bond lengths, start to saddle to product (Å; atoms in order): C1–O6 2.34, 1.98, 1.47; O4–C5 2.99, 1.64, 1.40


C=C=C(C)C(=O)/C=N\O → C=CC1(C)ON=CC1=O

16
reactant, positions in Å
C -1.32 1.27 -1.47
C -0.70 0.29 -0.88
C -0.05 -0.67 -0.24
C 0.31 -1.99 -0.85
C 0.25 -0.49 1.21
O 0.58 -1.44 1.89
C 0.11 0.85 1.87
N 0.64 1.97 1.56
O 1.41 2.04 0.42
H -0.77 2.05 -1.97
H -2.40 1.32 -1.47
H 0.04 -2.01 -1.91
H -0.20 -2.80 -0.33
H 1.38 -2.17 -0.75
H -0.43 0.85 2.81
H 1.36 1.20 -0.05

16
transition state, 2.32 eV above the reactant
C -1.59 0.39 1.81
C -0.52 0.27 1.05
C 0.01 -0.40 -0.05
C 0.61 -1.76 0.02
C -0.15 0.22 -1.41
O -0.85 -0.33 -2.24
C 0.53 1.51 -1.60
N 1.42 1.91 -0.75
O 1.68 0.96 0.18
H -1.60 1.08 2.65
H -2.49 -0.18 1.63
H 1.53 -1.82 -0.56
H -0.12 -2.44 -0.43
H 0.79 -2.06 1.05
H 0.24 2.17 -2.41
H 0.67 0.92 0.99

16
product, -1.25 eV relative to the reactant
C -1.70 0.01 1.46
C -0.45 0.41 1.28
C 0.39 0.01 0.10
C 0.76 -1.46 0.08
C -0.25 0.41 -1.22
O -1.27 -0.03 -1.70
C 0.67 1.42 -1.77
N 1.69 1.60 -1.00
O 1.61 0.80 0.12
H -2.26 0.32 2.33
H -2.20 -0.62 0.73
H 1.42 -1.67 -0.76
H -0.15 -2.05 -0.01
H 1.27 -1.72 1.01
H 0.58 1.96 -2.69
H 0.04 1.06 1.99

Bond lengths, start to saddle to product (Å; atoms in order): O9–H16 0.97, 1.29, 2.45; C2–H16 2.40, 1.36, 1.08; C3–O9 3.15, 2.17, 1.44